Isomers, calculated energies in kcal/mol (electronic energies, gas phase; best shapes found; machine-learned potential, ±0.4 kcal/mol)

Nc1cnco1  0.0
N=C1C=NCO1  4.8
N#C/C=N\CO  18.8
[C-]#[N+]COC=N  31.2
[NH-]c1c[nH+]co1  32.1
C=NC1NC1=O  42.0
[CH]/N=C\C(=N)O  43.5

BrCc1cccs1  0.0
Br/C=C1/C=CCS1  15.0
C=C1C=CC(Br)S1  15.3
Br/C=C1\C=CCS1  16.3
S/C=C\C=C=CBr  51.2

C/C=C\C=N/O  0.0
CC/C=C\N=O  15.6
C/C=C\[C]NO  39.6

C=C1C(=O)CCC1O  0.0
C=C(C=O)C(=O)CC  6.5
C[C@@]12O[C@@H]1CCC2=O  6.9
C=CC(=O)CCC=O  7.4
C=C1C(O)=CCC1O  9.1
C=CC(O)C(C)=C=O  24.8
C=C1[C@@H]2CC[C@@]1(O)O2  30.6
C=C=C(O)CCC=O  33.2